Isomers, calculated energies in kcal/mol (electronic energies, gas phase; best shapes found; ±0.6 kcal/mol)

N[C@H]1SCCO[C@@H]1Cl  0
C=CS[C@H](N)[C@H](O)Cl  6
N/C(=C\Cl)SCCO  8
N=CC(Cl)OCCS  16
[NH3+]C1SCCO[C-]1Cl  65

NC1CCC=CC1=S  0
N=CCCCC#CS  38
NC1CCC=C=C1S  46

CC1=CCN=C(O)C1  0
C=CC(C)(O)CC#N  13
C=CC1(C)CC(=N)O1  25
C=C=NC/C=C(/C)O  38
C=C=NC/C=C(\C)O  42

OC1C=COC=N1  0
C#CC(O)NC=O  15
C#CC(O)/N=C/O  28
C=C1C(O)N1C=O  29